C#CCC[Si](C)(C)Cl with 10 partners: lowest computed barriers found (gas phase, no zero-point energy; reactants and products apart; closed-shell steps only; ±0.03 eV)

- methyl vinyl ether → COC(C)C=C=CC[Si](C)(C)Cl (barrier 1.69 eV, reaction energy -1.13 eV)
- methanethiol → C#CCC.CS[Si](C)(C)Cl (barrier 2.31 eV, reaction energy -0.73 eV)
- methylborane → CB/C=C/CC[Si](C)(C)Cl (barrier -0.06 eV, reaction energy -2.23 eV)
- phenol → C=C(CC[Si](C)(C)Cl)C1C=CC=CC1=O (barrier 1.44 eV, reaction energy -0.79 eV)
- acetic acid → C=C=CC[Si](C)(C)Cl.CC(=O)O (barrier 1.47 eV, reaction energy -0.09 eV)
- furan → C[Si](C)(Cl)CCC1=C[C@H]2C=C[C@@H]1O2 (barrier 1.27 eV, reaction energy -0.54 eV)
- pyridine → C[Si](C)(Cl)CCC1=C[C@H]2C=C[C@@H]1N=C2 (barrier 1.52 eV, reaction energy -0.59 eV)
- ammonia → C#CCC.C[Si](C)(N)Cl (barrier 2.55 eV, reaction energy -0.69 eV)
- methylamine → C=C(CN)CC[Si](C)(C)Cl (barrier 2.60 eV, reaction energy -1.64 eV)
- hydroxyborane → C=C(BO)CC[Si](C)(C)Cl (barrier 0.76 eV, reaction energy -2.10 eV)